Easiest reactions found, calculated (electronic energies, gas phase; products apart; closed-shell steps only; ±0.7 kcal/mol)

Reactions of CSCN(C)/C=C/P(C)C
* CC(/C=[N+](/C)C[S-])P(C)C, activation energy 73 kcal/mol, energy change 19 kcal/mol
* CP(C)/C=C/[N+](C)(C)C[S-], activation energy 75 kcal/mol, energy change 32 kcal/mol
* C.CP=C=CN(C)CSC, activation energy 106 kcal/mol, energy change 36 kcal/mol

Reactions of CN(/C=C/c1ccccc1)CN
* C/N=C\Cc1ccccc1.C=N, activation energy 56 kcal/mol, energy change 25 kcal/mol